Calculated reactions, lowest barriers found (gas phase, no zero-point energy; relative to separate molecules; products apart, ions in contact; closed-shell steps only)

C=C=C(BCC)C(C)C
- C=CC.CC#CBCC: Ea = 239 ± 3 kJ/mol   ΔE = 77 ± 3 kJ/mol
- C=C=C(CBC)C(C)C: Ea = 252 ± 3 kJ/mol   ΔE = 9 ± 3 kJ/mol


O[C@@H]1NOB2N[C@@H]21
- OC1[CH-][NH+]=BON1: Ea = 77 ± 2 kJ/mol   ΔE = 42 ± 9 kJ/mol
- O/C=C\NB1NO1: Ea = 79 ± 2 kJ/mol   ΔE = -209 ± 2 kJ/mol
- NOB1NC=CO1: Ea = 112 ± 2 kJ/mol   ΔE = -385 ± 2 kJ/mol


C=NC(C)=C=CO
- CC1=NC/C1=C\O: Ea = 117 ± 2 kJ/mol   ΔE = -61 ± 2 kJ/mol
- C/N=C(/C)C#CO: Ea = 174 ± 2 kJ/mol   ΔE = 15 ± 2 kJ/mol
- C=N/C(C)=C/C=O: Ea = 182 ± 2 kJ/mol   ΔE = -108 ± 2 kJ/mol
- C#N.CC#CCO: Ea = 190 ± 2 kJ/mol   ΔE = 22 ± 2 kJ/mol
- C#C/C(C)=N\CO: Ea = 221 ± 2 kJ/mol   ΔE = -14 ± 2 kJ/mol
- CC1=C(C=O)N1C: Ea = 225 ± 2 kJ/mol   ΔE = 110 ± 2 kJ/mol


CC(N)(C=C=O)CO
- CC([NH3+])(C#C[O-])CO: Ea = 215 ± 2 kJ/mol   ΔE = 147 ± 2 kJ/mol
- C/C(N)=C\C=O.C=O: Ea = 243 ± 2 kJ/mol   ΔE = 39 ± 2 kJ/mol
- CC1(CO)CC(=O)N1: Ea = 275 ± 2 kJ/mol   ΔE = -77 ± 2 kJ/mol
- C[C@@]1(CO)N[C@@H]1C=O: Ea = 285 ± 9 kJ/mol   ΔE = 38 ± 2 kJ/mol
- CC(N)(C#CO)CO: Ea = 378 ± 2 kJ/mol   ΔE = 118 ± 2 kJ/mol
- C=O.CC(N)C=C=O: Ea = 399 ± 2 kJ/mol   ΔE = 88 ± 2 kJ/mol


CC1(O)CC12CCC2
- CC(=O)C1(C)CCC1: Ea = 254 ± 8 kJ/mol   ΔE = -100 ± 1 kJ/mol
- C=C(O)C1(C)CCC1: Ea = 303 ± 8 kJ/mol   ΔE = -53 ± 1 kJ/mol
- C=C1CC12CCC2.O: Ea = 324 ± 1 kJ/mol   ΔE = 106 ± 1 kJ/mol
- CC1=CC12CCC2.O: Ea = 340 ± 1 kJ/mol   ΔE = 145 ± 1 kJ/mol
- C.O=C1CC12CCC2: Ea = 405 ± 1 kJ/mol   ΔE = 101 ± 1 kJ/mol


CCC(N)NCO
- C=O.CCC(N)N: Ea = 178 ± 2 kJ/mol   ΔE = 78 ± 2 kJ/mol
- C=NC(N)CC.O: Ea = 227 ± 2 kJ/mol   ΔE = 60 ± 2 kJ/mol
- CCC=N.NCO: Ea = 245 ± 2 kJ/mol   ΔE = 70 ± 2 kJ/mol
- CC/C=N/CO.N: Ea = 249 ± 2 kJ/mol   ΔE = 58 ± 2 kJ/mol
- C/C=C/NCO.N: Ea = 317 ± 2 kJ/mol   ΔE = 65 ± 2 kJ/mol


F[C@@H]1CNO[C@@H](P)NC1
- ONCC(F)CNC=P: Ea = 204 ± 3 kJ/mol   ΔE = 25 ± 3 kJ/mol
- [O-][NH+]1CC(F)CNC1P: Ea = 254 ± 3 kJ/mol   ΔE = 56 ± 3 kJ/mol
- F.PC1NCC=CNO1: Ea = 266 ± 3 kJ/mol   ΔE = 68 ± 3 kJ/mol
- N[C@H]1O[C@@H](P)NC[C@@H]1F: Ea = 360 ± 3 kJ/mol   ΔE = -149 ± 3 kJ/mol


CC(=O)NC(C)(Cl)C1CC1
- CC(=O)/[NH+]=C(/C)C1CC1.[Cl-]: Ea = 108 ± 3 kJ/mol   ΔE = 53 ± 3 kJ/mol
- C=C(Cl)C1CC1.CC(=N)O: Ea = 262 ± 3 kJ/mol   ΔE = 133 ± 3 kJ/mol
- C=C(O)NC(C)(Cl)C1CC1: Ea = 290 ± 3 kJ/mol   ΔE = 100 ± 3 kJ/mol
- CC(=N)O.CC(Cl)=C1CC1: Ea = 293 ± 3 kJ/mol   ΔE = 166 ± 3 kJ/mol
- C=C=O.CC(N)(Cl)C1CC1: Ea = 322 ± 3 kJ/mol   ΔE = 148 ± 3 kJ/mol
- C.CC(Cl)(N=C=O)C1CC1: Ea = 354 ± 3 kJ/mol   ΔE = 61 ± 3 kJ/mol


CCC1=NCNCC1(N)S
- CCC1=NCNCC1([NH3+])[S-]: Ea = 121 ± 3 kJ/mol   ΔE = 69 ± 3 kJ/mol
- CCC1=C(S)CNC=N1.N: Ea = 259 ± 3 kJ/mol   ΔE = 14 ± 3 kJ/mol
- C/C=C1\NCNCC1(N)S: Ea = 297 ± 3 kJ/mol   ΔE = 26 ± 3 kJ/mol
- CC[C@@]12NCNC[C@]1(S)N2: Ea = 308 ± 3 kJ/mol   ΔE = 59 ± 3 kJ/mol


N[NH+]([BH2-]CC=O)/C=N\CO
- [C-]#[N+]CO.[NH3+]N[BH2-]CC=O: Ea = 197 ± 3 kJ/mol   ΔE = 204 ± 3 kJ/mol


CC(N)COP.N#C[C@@H]1N[C@@H]1S
- C[C@H](N)COPC(=N)[C@@H]1N[C@@H]1S: Ea = 212 ± 4 kJ/mol   ΔE = -57 ± 4 kJ/mol


C/C=C/C([SiH3])CN(C)O
- CC[C@@H]1ON(C)C[C@@H]1[SiH3]: Ea = 226 ± 4 kJ/mol   ΔE = -33 ± 3 kJ/mol
- CC[C@@H]1ON(C)C[C@H]1[SiH3]: Ea = 233 ± 4 kJ/mol   ΔE = -41 ± 3 kJ/mol
- CC[C@@H]1[SiH2][C@@H]1CN(C)O: Ea = 234 ± 3 kJ/mol   ΔE = 50 ± 3 kJ/mol
- C=NCC([SiH3])/C=C/C.O: Ea = 262 ± 3 kJ/mol   ΔE = -81 ± 3 kJ/mol